Computed activation energies (gas phase, no zero-point energy; relative to separate molecules; from a machine-learned potential)

Reactions of CNOCC=O.CSOC(=N)O
  CNOCC(O)NC(=O)OSC   Ea = 3.3 ± 0.8 kcal/mol
  CNO/C=C/OC(N)(O)OSC   Ea = 38.3 ± 0.9 kcal/mol

* * *

Reactions of CC(=S)OC(C)Br
  CC(=S)Br.CC=O   Ea = 43.5 ± 0.5 kcal/mol
  Br.C=COC(C)=S   Ea = 47.2 ± 0.5 kcal/mol
  CC(=O)SC(C)Br   Ea = 51.6 ± 0.5 kcal/mol
  C=C(S)OC(C)Br   Ea = 64.4 ± 0.5 kcal/mol
  C=CBr.CC(O)=S   Ea = 68.1 ± 0.5 kcal/mol
  CC(=S)OCCBr   Ea = 78.8 ± 0.5 kcal/mol

* * *

Reactions of NCC1CCOC(=O)C1
  O=C1CC(CCO)CN1   Ea = 40.5 ± 0.6 kcal/mol
  NCC1C=C(O)OCC1   Ea = 67.8 ± 0.6 kcal/mol
  C=CC(CN)CC(=O)O   Ea = 70.6 ± 0.7 kcal/mol
  NCC(CC=O)CC=O   Ea = 73.2 ± 0.6 kcal/mol
  NCC(C=C=O)CCO   Ea = 75.8 ± 0.6 kcal/mol
  CC1CCOC(=O)NC1   Ea = 85.6 ± 0.6 kcal/mol
  C=N.O=C1CCCCO1   Ea = 109.1 ± 0.6 kcal/mol

* * *

Reactions of SC[C@@]12N[C@@H]1CC=C2Br
  C=C/C(Br)=C(\C=N)CS   Ea = 47.1 ± 2.1 kcal/mol
  SC[C-]1[NH+]=CCC=C1Br   Ea = 47.6 ± 2.1 kcal/mol
  SCC1=C(Br)CC=CN1   Ea = 60.0 ± 0.6 kcal/mol
  SCC1=C(Br)C=CCN1   Ea = 60.2 ± 0.6 kcal/mol
  NC1CC=C(Br)/C1=C\S   Ea = 68.2 ± 0.6 kcal/mol
  SCC1=NCCC=C1Br   Ea = 68.5 ± 0.6 kcal/mol
  NC1(CS)C=CC=C1Br   Ea = 68.9 ± 0.6 kcal/mol
  SCC1=C(Br)CCC=N1   Ea = 71.4 ± 0.7 kcal/mol